Easiest calculated reactions found for O=C(Cl)Cc1ccncc1, by partner (gas phase, electronic energies; reactants and products apart; closed-shell steps only; ±1 kcal/mol)

barrier and reaction energy in kcal/mol
ammonia → Cl.NC(=O)Cc1ccncc1   9.7   -10.8
ozone → O=C(Cl)CC1=CC=N[C@@H]2OOO[C@H]12   13.3   -26.5
methanol → COC(=O)Cc1ccncc1.Cl   16.7   -13.5
cyclopentadiene → Cl[C@@]1(Cc2ccncc2)O[C@@H]2C=C[C@H]1C2   21.9   -4.8
hydrogen bromide → Cl.O=C(Br)Cc1ccncc1   26.4   -1.4
1,3-butadiene → ClC1(Cc2ccncc2)CC=CCO1   27.0   -20.6
methyl vinyl ether → CO[C@@H](C)[C@@H]1C=NC=C/C1=C/C(=O)Cl   30.9   0.5
pyrrole → O=C(Cl)CC1=C[C@@H]2N=C[C@H]1[C@@H]1NC=C[C@@H]12   38.3   14.2
silane → [SiH3]OC(Cl)Cc1ccncc1   38.7   -35.6
phenol → OC(Cl)(Cc1ccncc1)Oc1ccccc1   40.2   -3.8
performic acid → O=COOC(O)(Cl)Cc1ccncc1   40.5   -5.4
boron trifluoride → FB(F)O[C@@H](Cl)[C@@H](F)c1ccncc1   53.4   11.8